Calculated reactions, lowest barriers found (gas phase, electronic energies; products apart; closed-shell steps only; machine-learned potential)

Reactions of CC1SCN(O)C1=O
* CC1SC=NC1=O.O, Ea = 2.99 ± 0.02 eV, ΔE -1.10 ± 0.02 eV
* CC1SN(CO)C1=O, Ea = 3.22 ± 0.03 eV, ΔE -0.47 ± 0.02 eV
* C=CC(=O)N(O)CS, Ea = 3.26 ± 0.09 eV, ΔE 0.79 ± 0.02 eV
* CC1=C(O)N(O)CS1, Ea = 3.44 ± 0.03 eV, ΔE 0.90 ± 0.03 eV
* CC(C=O)S/C=N/O, Ea = 3.62 ± 0.02 eV, ΔE 0.86 ± 0.02 eV
Reactions of C[C@H]1C(=O)[C@]2(C)C[C@H]12
* C/C=C/CC(C)=C=O, Ea = 1.09 ± 0.01 eV, ΔE -0.02 ± 0.01 eV
* C=C1CCC(C)C1=O, Ea = 2.81 ± 0.09 eV, ΔE -1.06 ± 0.01 eV
* C=C[C@H]1C[C@@]1(C)C=O, Ea = 3.26 ± 0.01 eV, ΔE 0.13 ± 0.01 eV
* CC1=C(O)[C@]2(C)C[C@H]12, Ea = 4.02 ± 0.01 eV, ΔE 1.11 ± 0.01 eV
* CC(=C=O)[C@H]1C[C@@H]1C, Ea = 4.06 ± 0.01 eV, ΔE 0.23 ± 0.01 eV
Reactions of CCC1(C)COCNC1=O
* CCC1(C)COCN=C1O, Ea = 1.88 ± 0.03 eV, ΔE 0.32 ± 0.03 eV
* C=NC(=O)C(C)(CC)CO, Ea = 3.16 ± 0.03 eV, ΔE 0.90 ± 0.03 eV
* C=O.CCC1(C)CNC1=O, Ea = 3.94 ± 0.03 eV, ΔE 1.33 ± 0.03 eV
* CCC(C)(C)C(=O)NC=O, Ea = 4.00 ± 0.09 eV, ΔE -0.30 ± 0.03 eV
Reactions of C/N=N/COC(N)F
* C/N=N/COC=N.F, Ea = 1.90 ± 0.03 eV, ΔE 0.53 ± 0.02 eV
* C=NNC.NC(=O)F, Ea = 2.22 ± 0.03 eV, ΔE -0.49 ± 0.02 eV